Isomers by computed energy, kJ/mol (gas phase, electronic energies; best shapes found; machine-learned potential, ±2 kJ/mol)

C=C(NC(C)N)C(C)C  0
C=C([N-]C(C)[NH3+])C(C)C  195
C=C([NH2+]C(C)N)[C-](C)C  253

C=CCC(O)SC  0
CS/C=C/C(C)O  1
CS[C@H]1C[C@H](C)O1  25
COC(C)CC=S  37

CC(C)C1(OC=O)CCCO1  0
CC(C)[C@]1(O)C[C@@H](C=O)CO1  28
CCCOC(OC=O)=C(C)C  87

C[C@H](F)[C@H]1CCOC1(C)C  0
C=C(C)[C@H](CCO)[C@H](C)F  55
CC1(C)C[C@H](F)[C@H]1CCO  63
C[C@H](F)[C@H]1[C@H](CO)C1(C)C  74

CC1=NCNC1=O  0
CC1=NC=NC1O  94
C[C@]12N=CN[C@H]1O2  139
CC1=CON=CN1  255
CC1=CONC=N1  288
CC1=NCN2OC12  293

C#C[C@]1(C)CN[C@H]2C[C@]2(N)C1  0
C#CC1(C)C[NH2+][CH-]CC(=N)C1  60
C#C[C@]1(C)CN[C@H]2[CH-][C@]2([NH3+])C1  285